Computed activation energies (gas phase, electronic energies; relative to separate molecules; closed-shell steps only)

C=C=C(N)C(=C(N)N)C(C)Br

| product | barrier (kcal/mol) | kind |
|---|---|---|
| C=C/C(N)=C(\C(=N)N)C(C)Br | 11.8 ± 0.8 | [1,5] hydrogen shift |
| C=C=C(N)/C(=C(/[NH-])[NH3+])C(C)Br | 51.4 ± 0.8 | [1,3] hydrogen shift |

CC(C)=C(C)C(F)[SiH3]

| product | barrier (kcal/mol) | kind |
|---|---|---|
| CC(C)=C(C)C[SiH2]F | 32.1 ± 0.6 |  |
| CC(C)[C@@]1(C)[SiH2][C@@H]1F | 53.8 ± 0.6 |  |
| CC1=C(C)C(F)[SiH2]C1.[H][H] | 74.5 ± 0.6 | loss of hydrogen |

CC1=C(CO)COC1

| product | barrier (kcal/mol) | kind |
|---|---|---|
| C=C1COCC1=C.O | 67.7 ± 0.4 | loss of water |
| C=C(CO)C(C)C=O | 68.8 ± 2.0 |  |
| C[C@@H]1COC[C@]12CO2 | 73.0 ± 0.3 |  |

C[C@@H]1O[C@H]2C[C@]1(O)O2

| product | barrier (kcal/mol) | kind |
|---|---|---|
| C=COC(C)C(=O)O | 29.3 ± 0.3 |  |
| C=C(O)C(C)OC=O | 35.8 ± 0.4 |  |
| C=C[C@]1(O)C[C@H](O)O1 | 64.8 ± 0.3 |  |
| C[C@H]1OC(=O)[C@H](C)O1 | 70.3 ± 0.3 |  |

CC1(N)CN(N)C=C=NS1

| product | barrier (kcal/mol) | kind |
|---|---|---|
| CC(=N)CN(N)C=C=NS | 22.2 ± 0.7 |  |
| CC(=N)CN(N)/C=C/N=S | 60.1 ± 0.7 |  |
| CC(=N)CN(N)/C=C\N=S | 63.2 ± 2.1 |  |

C=CSCC(N)Br

| product | barrier (kcal/mol) | kind |
|---|---|---|
| C=CSCC=[NH2+].[Br-] | 23.5 ± 0.5 | dissociation |
| C=C(N)Br.CC=S | 53.6 ± 0.5 |  |
| BrC1CSCCN1 | 59.2 ± 0.5 |  |
| C[C@@H]1N[C@@H](Br)CS1 | 63.2 ± 0.5 |  |
| Br.C=CS/C=C/N | 70.0 ± 0.5 | loss of hydrogen bromide |

CC1=C(N=[NH2+])[N-]O1.CCC1N=C1P

| product | barrier (kcal/mol) | kind |
|---|---|---|
| CC[C@@H]1N2[C@@]1(P)N1O[C@]2(C)/C1=N/N | -3.0 ± 0.9 | cycloaddition |

C=C(OC)SC(C)C(C)(C)F

| product | barrier (kcal/mol) | kind |
|---|---|---|
| C=CC(C)(C)F.COC(C)=S | 41.5 ± 0.8 |  |
| C=C(OC)SC(C)C(=C)C.F | 57.9 ± 0.8 | loss of hydrogen fluoride |
| C=C(OC)SC(C)=C(C)C.F | 58.2 ± 0.8 | loss of hydrogen fluoride |
| CCC(=O)SC(C)C(C)(C)F | 67.9 ± 0.8 | [1,3] shift of a group |
| C#CSC(C)C(C)(C)F.CO | 81.3 ± 0.8 | loss of methanol |
| [CH-]=C(OC)[SH+]C(C)C(C)(C)F | 84.4 ± 0.8 | [1,3] hydrogen shift |

CN[C@@]1(C)C=C[C@]1(C)F

| product | barrier (kcal/mol) | kind |
|---|---|---|
| CN/C(C)=C/C=C(\C)F | 25.7 ± 0.6 | ring opening |
| CN/C(C)=C\C=C(\C)F | 47.3 ± 0.6 | ring opening |
| C=N.CC1=CCC1(C)F | 54.8 ± 0.6 |  |
| C=CC(C)(F)/C(C)=N/C | 61.1 ± 0.7 |  |

C=C1CCCCN1

| product | barrier (kcal/mol) | kind |
|---|---|---|
| CC1=NCCCC1 | 60.7 ± 0.5 | [1,3] hydrogen shift |
| C=CCCC(C)=N | 69.7 ± 0.5 |  |
| C=C1[CH-]CCC[NH2+]1 | 78.6 ± 0.5 | hydrogen shift |
| C=CCCC(=C)N | 79.9 ± 0.5 |  |
| C=NC(=C)CCC | 111.9 ± 0.5 |  |

C=C(N)C(Cl)Cl

| product | barrier (kcal/mol) | kind |
|---|---|---|
| CC(=N)C(Cl)Cl | 67.4 ± 0.4 | [1,3] hydrogen shift |
| C=C1NC1Cl.Cl | 70.6 ± 2.1 | loss of hydrogen chloride |
| CC(N)=C(Cl)Cl | 73.6 ± 0.4 | [1,3] hydrogen shift |
| [CH-]=C([NH3+])C(Cl)Cl | 74.9 ± 0.4 | [1,3] hydrogen shift |
| C=C=N.ClCCl | 99.1 ± 0.4 |  |

CC[C@@H](F)[C@H](C)C#CCN

| product | barrier (kcal/mol) | kind |
|---|---|---|
| CC/C=C(/C)C#CCN.F | 62.2 ± 0.7 | loss of hydrogen fluoride |
| CCC(F)C(C)=C=[C-]C[NH3+] | 62.6 ± 0.7 | [1,5] hydrogen shift |
| C#C[C@@H](C)[C@H](F)CC.C=N | 81.3 ± 0.7 |  |
| CC[C@@H](F)[C@H](C)/C=C1\CN1 | 95.0 ± 0.7 |  |